Calculated relative energies of isomers, kJ/mol (gas phase, electronic energies; best shapes found; machine-learned potential, ±3 kJ/mol)

C[C@H]1OCCN(CO)[C@@H]1N < CCOCCN(C=N)CO < CC(C=N)OCCNCO < C[CH-][OH+]CCN(C=N)CO
0, 38, 73, 314

---

CCC(C#N)C(C)=N < CC[C@]1(C#N)N[C@H]1C < C/C=[NH+]\[N-]C#CCC < CCC1=C=NNC1C
0, 67, 321, 358